Computed reactant, transition state and product (electronic energies, gas phase; machine-learned potential, ±0.03 eV)

C=C1CSC[C@H](N)[C@H]1C → C=C(C)[C@H](C)[C@@H](N)C=S

Reactant (Å):
C 0.53 -2.11 0.92
C -0.04 -0.91 0.84
C -1.47 -0.70 1.23
S -2.42 0.09 -0.12
C -1.16 0.03 -1.42
C 0.09 0.81 -1.03
N 1.13 0.80 -2.06
C 0.70 0.29 0.31
C 0.78 1.42 1.34
H -0.02 -2.97 1.29
H 1.56 -2.26 0.65
H -1.54 -0.03 2.09
H -1.94 -1.65 1.49
H -0.91 -1.01 -1.65
H -1.63 0.47 -2.30
H -0.21 1.85 -0.88
H 1.42 -0.16 -2.24
H 0.76 1.16 -2.93
H 1.72 -0.03 0.08
H -0.22 1.81 1.56
H 1.38 2.24 0.95
H 1.23 1.07 2.27

Transition state (Å), 2.17 eV above it:
C 0.21 -1.97 0.10
C 0.05 -0.86 0.97
C -1.24 -0.69 1.52
S -2.34 -0.03 -0.20
C -1.07 -0.15 -1.31
C 0.12 0.70 -1.02
N 1.20 0.65 -2.00
C 0.75 0.35 0.45
C 0.70 1.58 1.34
H -0.35 -2.88 0.32
H 1.21 -2.16 -0.30
H -1.41 0.15 2.17
H -1.78 -1.59 1.80
H -0.41 -1.44 -0.87
H -1.27 -0.51 -2.31
H -0.21 1.73 -0.91
H 1.51 -0.31 -2.13
H 0.86 0.97 -2.90
H 1.79 0.10 0.23
H -0.32 1.92 1.48
H 1.26 2.39 0.87
H 1.14 1.38 2.32

Product (Å), at 0.75 eV:
C 0.95 -2.00 -0.06
C 0.27 -0.90 0.72
C -0.53 -1.21 1.74
S -2.79 1.49 -1.11
C -1.52 0.49 -1.11
C -0.08 0.92 -1.05
N 0.69 0.39 -2.18
C 0.56 0.53 0.31
C 0.16 1.55 1.36
H 0.93 -2.93 0.49
H 1.99 -1.74 -0.28
H -1.04 -0.46 2.33
H -0.70 -2.24 2.02
H 0.46 -2.18 -1.01
H -1.67 -0.58 -1.18
H -0.04 2.00 -1.12
H 0.65 -0.61 -2.23
H 0.31 0.75 -3.05
H 1.64 0.61 0.14
H -0.93 1.63 1.46
H 0.53 2.54 1.09
H 0.57 1.29 2.33

Bond lengths, start to saddle to product (Å; atoms in order): C3-S4 1.83, 2.14, 4.53; C5-H14 1.09, 1.51, 3.33; C1-H14 3.15, 1.27, 1.09